Calculated reactions, lowest barriers found (electronic energies, gas phase; products apart; closed-shell steps only; from a machine-learned potential)

CC(=O)O[C@H]1NC(=O)[C@H]1C(F)F
  CC(=O)O.O=C1N=CC1C(F)F   ΔE = 127 ± 4 kJ/mol, activation energy 152 ± 4 kJ/mol  (loss of acetic acid)
  CC(=O)O[C@H]1N=C(O)[C@H]1C(F)F   ΔE = 72 ± 4 kJ/mol, activation energy 280 ± 4 kJ/mol  ([1,3] hydrogen shift)
  CC(=O)OC(N)C(=C=O)C(F)F   ΔE = 59 ± 4 kJ/mol, activation energy 347 ± 4 kJ/mol
  CC(=O)OC1NC(O)=C1C(F)F   ΔE = 130 ± 4 kJ/mol, activation energy 376 ± 4 kJ/mol  ([1,3] hydrogen shift)

* * *

CC#C[C@H]1C(=O)N[C@H]1c1ccncc1
  CC#CCC(N=C=O)c1ccncc1   ΔE = -35 ± 4 kJ/mol, activation energy 411 ± 4 kJ/mol

* * *

CC(=O)O[C@H]1C(=O)N[C@@H]1C(F)F
  CC(=O)OC1=C(O)NC1C(F)F   ΔE = 116 ± 4 kJ/mol, activation energy 242 ± 4 kJ/mol
  CC(=O)OC=C=O.N=CC(F)F   ΔE = 195 ± 4 kJ/mol, activation energy 291 ± 4 kJ/mol  (retro-[2+2] cycloaddition)
  CC(=O)OC1C(=O)N/C1=C\F.F   ΔE = 96 ± 4 kJ/mol, activation energy 315 ± 4 kJ/mol  (loss of hydrogen fluoride)
  C=C=O.O=C1N[C@H](C(F)F)[C@H]1O   ΔE = 167 ± 4 kJ/mol, activation energy 320 ± 4 kJ/mol  (loss of ketene)
  CC(=O)OC(=C=O)C(N)C(F)F   ΔE = 103 ± 4 kJ/mol, activation energy 347 ± 4 kJ/mol

* * *

C=CCC1CC(=O)N1
  C=CCC=C.N=C=O   ΔE = 53 ± 2 kJ/mol, activation energy 214 ± 2 kJ/mol  (retro-[2+2] cycloaddition)
  C=C=O.C=CCC=N   ΔE = 148 ± 2 kJ/mol, activation energy 242 ± 2 kJ/mol  (retro-[2+2] cycloaddition)
  C=CC.O=C1CC=N1   ΔE = 151 ± 2 kJ/mol, activation energy 246 ± 2 kJ/mol  (loss of propene)
  C=CCC1CC(O)=N1   ΔE = 65 ± 2 kJ/mol, activation energy 266 ± 2 kJ/mol  ([1,3] hydrogen shift)
  C=CCC(N)C=C=O   ΔE = 74 ± 2 kJ/mol, activation energy 344 ± 2 kJ/mol
  C=CCC(C)N=C=O   ΔE = -34 ± 2 kJ/mol, activation energy 416 ± 2 kJ/mol

* * *

C=C[C@H]1NC(=O)[C@H]1CN
  C/C=C/NC(=O)/C=C\N   ΔE = -78 ± 3 kJ/mol, activation energy 199 ± 3 kJ/mol
  C=CC=N.NCC=C=O   ΔE = 144 ± 3 kJ/mol, activation energy 213 ± 3 kJ/mol  (retro-[2+2] cycloaddition)
  C[C@H]1NC[C@@H]2C(=O)N[C@H]12   ΔE = -63 ± 3 kJ/mol, activation energy 231 ± 3 kJ/mol
  NC/C=C1/NC=CCO1   ΔE = 53 ± 3 kJ/mol, activation energy 247 ± 3 kJ/mol  ([3,3] sigmatropic shift)
  C[C@@H]1NC[C@@H]2C(=O)N[C@H]12   ΔE = -62 ± 3 kJ/mol, activation energy 251 ± 3 kJ/mol
  C=C[C@H]1N=C(O)[C@H]1CN   ΔE = 69 ± 3 kJ/mol, activation energy 270 ± 3 kJ/mol  ([1,3] hydrogen shift)
  C=CC(CCN)N=C=O   ΔE = -22 ± 3 kJ/mol, activation energy 421 ± 3 kJ/mol

* * *

CS[C@H]1C(=O)N[C@@H]1c1ccc(C(F)(F)F)cc1
  CSC=C=O.N=Cc1ccc(C(F)(F)F)cc1   ΔE = 141 ± 5 kJ/mol, activation energy 260 ± 5 kJ/mol  (retro-[2+2] cycloaddition)

* * *

CC(C)(C)C1CC(=O)N1
  C=CC(C)(C)C.N=C=O   ΔE = 52 ± 3 kJ/mol, activation energy 207 ± 3 kJ/mol  (retro-[2+2] cycloaddition)
  C=C=O.CC(C)(C)C=N   ΔE = 145 ± 3 kJ/mol, activation energy 233 ± 3 kJ/mol  (retro-[2+2] cycloaddition)
  CC1CC(=O)NC1(C)C   ΔE = -87 ± 3 kJ/mol, activation energy 312 ± 3 kJ/mol
  CC(N=C=O)C(C)(C)C   ΔE = -33 ± 3 kJ/mol, activation energy 414 ± 3 kJ/mol
  CC(C)C.O=C1CC=N1   ΔE = 158 ± 3 kJ/mol, activation energy 422 ± 3 kJ/mol

* * *

CS(=O)(=O)C1CNC1=O
  C=[NH+]C(=O)C=S(C)(=O)[O-]   ΔE = 100 ± 3 kJ/mol, activation energy 218 ± 3 kJ/mol  (ring opening)
  C=CS(C)(=O)=O.N=C=O   ΔE = 51 ± 3 kJ/mol, activation energy 229 ± 3 kJ/mol  (retro-[2+2] cycloaddition)
  CS1(=O)=CCNC(=O)O1   ΔE = 137 ± 3 kJ/mol, activation energy 237 ± 3 kJ/mol  ([1,3] shift of a group)
  CS(=O)(=O)C1CN=C1O   ΔE = 73 ± 3 kJ/mol, activation energy 238 ± 3 kJ/mol
  CS(=O)(O)=CCN=C=O   ΔE = 160 ± 3 kJ/mol, activation energy 241 ± 3 kJ/mol
  CS(=O)(=O)C1=C(O)NC1   ΔE = 103 ± 3 kJ/mol, activation energy 251 ± 3 kJ/mol
  C=S(=O)(O)C1CNC1=O   ΔE = 190 ± 3 kJ/mol, activation energy 270 ± 3 kJ/mol  ([1,3] hydrogen shift)
  C=S1(=O)OC2(O)NCC21   ΔE = 296 ± 3 kJ/mol, activation energy 315 ± 3 kJ/mol